Isomers by computed energy, eV (electronic energies, gas phase; best shapes found; ±0.03 eV)

isomer,energy
C=C1CC=C[C@](C)(S)[C@@H]1O,0.00
C=C1C[C@H]2C[C@](C)(S)[C@@H]1O2,0.08
C=C1CC[C@@H]2O[C@H]1[C@@]2(C)S,0.73
CC(=S)/C=C\C/C(C)=C/O,0.80
C=C(S)/C=C\C/C(C)=C\O,0.97
C=C(CO)C/C=C\C(C)=S,0.99

isomer,energy
S=CC(Br)C/C=C/c1ccncc1,0.00
C=CC(S/C=C/Br)c1ccncc1,0.33
C=C/C=C1\C=CN=C[C@H]1[C@@H](Br)C=S,1.23
C=C/C=C1\C=CN=C[C@H]1[C@H](Br)C=S,1.24